Calculated reactions, lowest barriers found (gas phase, no zero-point energy; products apart; closed-shell steps only; from a machine-learned potential)

{
  "reactant": "CC[C@]1(CP)CC[C@H]1F",
  "reactions_kcal_mol": [
    {
      "product": "C=C.CC/C(=C/F)CP",
      "barrier": 66.5,
      "reaction_energy": 24.6,
      "error": 2.1,
      "type": "retro-[2+2] cycloaddition"
    },
    {
      "product": "C=C(CC)CP.C=CF",
      "barrier": 72.8,
      "reaction_energy": 24.2,
      "error": 2.1,
      "type": "retro-[2+2] cycloaddition"
    },
    {
      "product": "C=C(F)C(C)(CC)CP",
      "barrier": 91.6,
      "reaction_energy": -2.2,
      "error": 2.1
    },
    {
      "product": "CC/C(=C/P)CCCF",
      "barrier": 92.6,
      "reaction_energy": -1.6,
      "error": 0.6
    }
  ]
}


{
  "reactant": "O=C1O[C@](O)(S)C[C@@H]1Br",
  "reactions_kcal_mol": [
    {
      "product": "O=C(S)CC(Br)C(=O)O",
      "barrier": 40.9,
      "reaction_energy": -8.3,
      "error": 0.6
    },
    {
      "product": "O=C(O)C(Br)CC(O)=S",
      "barrier": 42.5,
      "reaction_energy": -5.2,
      "error": 0.6
    },
    {
      "product": "O.O=C1OC(=S)CC1Br",
      "barrier": 42.8,
      "reaction_energy": 10.5,
      "error": 0.6,
      "type": "loss of water"
    },
    {
      "product": "O=C1CC(Br)C(=O)O1.S",
      "barrier": 43.8,
      "reaction_energy": 2.0,
      "error": 0.6,
      "type": "loss of hydrogen sulfide"
    }
  ]
}


{
  "reactant": "C=N/C(=C\\CC)C(C)C",
  "reactions_kcal_mol": [
    {
      "product": "C/C=C/C(=N\\C)C(C)C",
      "barrier": 34.9,
      "reaction_energy": -3.0,
      "error": 0.7,
      "type": "[1,5] hydrogen shift"
    },
    {
      "product": "CC1CN=C(C(C)C)C1",
      "barrier": 71.5,
      "reaction_energy": -24.2,
      "error": 0.6
    },
    {
      "product": "CC(C)C1=NCCCC1",
      "barrier": 87.4,
      "reaction_energy": -22.4,
      "error": 0.6
    },
    {
      "product": "CC1=CC(C(C)C)=NC1.[H][H]",
      "barrier": 93.9,
      "reaction_energy": 4.7,
      "error": 0.7,
      "type": "loss of hydrogen"
    }
  ]
}


{
  "reactant": "CCC=C=C(NO)SN",
  "reactions_kcal_mol": [
    {
      "product": "CCC=C=C=NO.[NH3+][S-]",
      "barrier": 39.0,
      "reaction_energy": 39.7,
      "error": 0.6
    },
    {
      "product": "CC/C=C\\C(=N\\O)SN",
      "barrier": 44.4,
      "reaction_energy": -25.9,
      "error": 0.7,
      "type": "[1,3] hydrogen shift"
    },
    {
      "product": "CC/C=C(\\O)C(=N)SN",
      "barrier": 46.6,
      "reaction_energy": -60.9,
      "error": 0.7,
      "type": "[1,3] shift of a group"
    },
    {
      "product": "CC/C=C(/[C]NO)[NH2+][S-]",
      "barrier": 50.7,
      "reaction_energy": 29.2,
      "error": 0.7,
      "type": "[2,2] sigmatropic shift"
    }
  ]
}